Easiest reactions found, calculated (electronic energies, gas phase; products apart; closed-shell steps only; machine-learned potential, ±0.7 kcal/mol)

Reactant: Fc1cccc(CCCl)c1
Product: C=Cc1cccc(F)c1.Cl
Barrier: 60.0 kcal/mol
Reaction energy: 16.9 kcal/mol

Reactant: Fc1cccc(CCCl)c1
Product: FC1=C[C@@]2(C=CC1)C[C@@H]2Cl
Barrier: 91.9 kcal/mol
Reaction energy: 40.2 kcal/mol

Reactant: Fc1cccc(CCCl)c1
Product: FC1=C=C(CCCl)C=CC1
Barrier: 105.4 kcal/mol
Reaction energy: 73.9 kcal/mol